Easiest reactions found, calculated (electronic energies, gas phase; relative to separate molecules)

reactant: ClC1CC=NO1.O=CC1=CC1=O
product: O=C1C=C1[C@H](O)N1C=C[C@H](Cl)O1
barrier: 135 ± 4 kJ/mol
reaction energy: -35 ± 4 kJ/mol

reactant: ClC1CC=NO1.O=CC1=CC1=O
product: O=C1C2=CON3O[C@H](Cl)C[C@@H]3[C@H]12
barrier: 143 ± 9 kJ/mol
reaction energy: 80 ± 4 kJ/mol

reactant: ClC1CC=NO1.O=CC1=CC1=O
product: O=C[C@]1(N2C=C[C@H](Cl)O2)CC1=O
barrier: 147 ± 4 kJ/mol
reaction energy: -72 ± 4 kJ/mol